Calculated reactions, lowest barriers found (gas phase, no zero-point energy; relative to the pair in contact; products in contact; machine-learned potential, ±0.8 kcal/mol)

# C=C[O-].O=C(F)CC(F)(F)F

| product | barrier (kcal/mol) | reaction energy (kcal/mol) |
|---|---|---|
| C=CO.[O-]/C(F)=C/C(F)(F)F | 0.8 | -9.1 |